Computed reactions and their energies (gas phase, electronic energies; relative to separate molecules; products in contact; machine-learned potential, ±3 kJ/mol)

{"reactant": "C=[N+](C)[O-].N#Cc1ccc(CBr)cc1", "reactions_kj_mol": [{"product": "CN1CN=C(c2ccc(CBr)cc2)O1", "reaction_energy": -105, "type": "[3+2] cycloaddition"}]}

---

{"reactant": "C=[N+](C)[O-].CC(=O)CCBr", "reactions_kj_mol": [{"product": "CN1COC(C)(CCBr)O1", "reaction_energy": -69, "type": "[3+2] cycloaddition"}, {"product": "C=[N+](C)OCCC(C)=O.[Br-]", "reaction_energy": 21, "type": "substitution at carbon"}, {"product": "CC(=O)CCON(C)CBr", "reaction_energy": -58}, {"product": "CC(=O)CC(Br)CN(C)O", "reaction_energy": -90, "type": "addition"}, {"product": "C=NOC(C)(CCBr)OC", "reaction_energy": -40}]}